Easiest reactions found, calculated (gas phase, no zero-point energy; relative to separate molecules; ±0.5 kcal/mol)

{"reactant": "C=C/C=C\\OC.CC(=O)OCC=O", "reactions_kcal_mol": [{"product": "CO[C@H]1C=CCO[C@]1(C)OCC=O", "reaction_energy": -2.4, "barrier": 47.6, "type": "[4+2] cycloaddition"}]}